Isomers by computed energy, eV (gas phase, no zero-point energy; best shapes found; ±0.03 eV)

CC([SiH3])/C(N)=N/N(C)S  0.00
C/C([SiH3])=C(\N)NN(C)S  0.55
CC([SiH3])/C(N)=[NH+]/N(C)[S-]  0.73